Calculated reaction path (gas phase, electronic energies; from a machine-learned potential, ±2 kcal/mol)

C=C(OC)C(O)(S)N=S → COC1(S)CSN=C1O

Start (Å)
C 0.219 1.633 -0.041
C -0.055 0.327 -0.015
O -0.562 -0.407 -1.030
C -0.829 0.291 -2.233
C 0.164 -0.561 1.193
O -1.083 -1.049 1.583
S 1.314 -1.945 0.791
N 0.667 0.270 2.301
S 2.082 -0.009 2.898
H 0.590 2.119 0.844
H 0.061 2.231 -0.924
H -1.236 -0.441 -2.920
H 0.088 0.717 -2.643
H -1.556 1.086 -2.065
H -0.925 -1.799 2.166
H 0.482 -2.379 -0.164

Saddle point (Å), 21 kcal/mol above the start
C 0.715 1.339 0.228
C -0.042 0.165 0.053
O -0.669 -0.200 -1.033
C -0.797 0.747 -2.101
C -0.035 -0.872 1.155
O -1.269 -1.486 1.243
S 1.306 -2.104 0.655
N 0.321 -0.136 2.315
S 1.720 0.604 2.006
H 0.390 2.063 0.966
H 1.140 1.792 -0.661
H -1.547 0.336 -2.767
H 0.152 0.847 -2.621
H -1.118 1.709 -1.706
H -1.292 -1.915 2.104
H 0.449 -2.808 -0.096

Product (Å), -46 kcal/mol from the start
C 0.862 1.144 0.455
C 0.105 -0.140 0.104
O -0.950 0.042 -0.787
C -0.582 0.573 -2.051
C -0.461 -0.604 1.425
O -1.414 -1.545 1.365
S 1.329 -1.401 -0.445
N 0.012 -0.153 2.515
S 1.255 0.974 2.220
H 0.187 1.988 0.310
H 1.770 1.287 -0.125
H -1.494 0.609 -2.636
H 0.149 -0.068 -2.543
H -0.176 1.581 -1.956
H -1.631 -1.785 2.274
H 0.461 -2.419 -0.383

Changing bonds at start, saddle and product (Å; atoms numbered as listed): C5-S7 1.84, 1.89, 2.71; C1-S9 3.85, 2.17, 1.82; C2-S7 2.77, 2.71, 1.84